Isomers by computed energy, kcal/mol (gas phase, electronic energies; best shapes found; from a machine-learned potential, ±0.6 kcal/mol)

COC/C=C\CNC=O ≈ CO[C@@H]1C[C@H]2CN[C@@H]1O2 < CO[C@@H]1C=CCN[C@@H]1O < COC(C=O)/C=C\CN
0, 0, 2, 15